Calculated reaction energies (electronic energies, gas phase; relative to separate molecules; machine-learned potential, ±2 kJ/mol)

product, reaction energy (kJ/mol)

# CC(=O)/C=C/CF.O
C/C(O)=C/C(O)CF	-33  (addition)
CC(=O)CC(O)CF	-61  (addition)
CC(=O)C(O)CCF	-63  (addition)